Calculated reactions (electronic energies, gas phase; relative to separate molecules)

C#CCC1=CCC1.CCO
- C=C(CC1=CCC1)OCC: activation energy 47 ± 1 kcal/mol
- CCO/C=C/CC1=CCC1: activation energy 51 ± 1 kcal/mol
- C#CC[C@@H]1CC[C@H]1OCC: activation energy 55 ± 1 kcal/mol


C=C1C(C(=O)P)=NCCN1N
- C=C1C(C(O)=P)=NCCN1N: activation energy 51 ± 1 kcal/mol
- CC1=C(C(=O)P)N=CCN1N: activation energy 61 ± 1 kcal/mol
- NN1CCN=C2C(=O)PCC21: activation energy 67 ± 2 kcal/mol
- C=C1C2C(=O)PN2CCN1N: activation energy 69 ± 2 kcal/mol
- C=C1C(C(=O)P)=NC[CH-]N1[NH3+]: activation energy 75 ± 1 kcal/mol


C/N=C1/OCCBC1=S
- C/N=C1/OCC[BH-]1C#[S+]: activation energy 16 ± 1 kcal/mol
- C=NC1=C(S)BCCO1: activation energy 18 ± 1 kcal/mol
- C/N=C1/[O+]=CC[BH2-]C1=S: activation energy 24 ± 1 kcal/mol
- C/N=C1/OCCB2SC21: activation energy 45 ± 1 kcal/mol
- C/N=C1/[OH+]CC=[BH-]C1=S: activation energy 55 ± 1 kcal/mol
- C/[NH+]=C1/OCC=[BH-]C1=S: activation energy 59 ± 1 kcal/mol
- C[NH+]1[B-]23CCOC12C3=S: activation energy 64 ± 1 kcal/mol


N#Cc1ccc(C2=CCC2)cc1.[SiH4]
- N#CC1=CC/C(=C2/CCC2[SiH3])C=C1: activation energy 42 ± 1 kcal/mol
- N#CC1=CC([SiH3])C(C2=CCC2)=CC1: activation energy 48 ± 1 kcal/mol
- [SiH3]N=C=C1C=CC(C2=CCC2)=CC1: activation energy 60 ± 1 kcal/mol


FC1=CCC1.c1cc[nH]c1
- F[C@@]1([C@H]2CC=CN2)C=CC1: activation energy 45 ± 1 kcal/mol
- FC1=CC[C@@H]1[C@@H]1CC=CN1: activation energy 47 ± 1 kcal/mol
- FC1(C2C=CN=C2)CCC1: activation energy 49 ± 1 kcal/mol
- F[C@@]1([C@H]2C=CNC2)C=CC1: activation energy 50 ± 1 kcal/mol
- FC1(C2C=CC=N2)CCC1: activation energy 52 ± 1 kcal/mol
- F[C@@H]1CC[C@H]1[C@@H]1C=CN=C1: activation energy 53 ± 1 kcal/mol
- FC1=C(C2C=CCN2)CC1: activation energy 56 ± 1 kcal/mol
- FC1(n2cccc2)CCC1: activation energy 65 ± 1 kcal/mol


N=Nc1nc(=N)o[nH]1.NC#CON
- N=C=CON.N=Nc1noc(=N)[nH]1: activation energy 10 ± 1 kcal/mol
- N=C=C(ON)C1(N)N=C(N=N)NO1: activation energy 16 ± 1 kcal/mol
- N=C=C(ON)C1(N=N)NOC(=N)N1: activation energy 18 ± 1 kcal/mol
- N=NC12N=C(NC(ON)=C1N)ON2: activation energy 32 ± 1 kcal/mol
- N=NC1=NC(N)(NOC#CN)ON1: activation energy 43 ± 1 kcal/mol